Computed reactions, easiest found (gas phase, electronic energies; closed-shell steps only; machine-learned potential)

Start: C=C(C=N)CC(C)C
  CC1CC/C(=C\N)C1   Ea = 75.0 ± 2.1 kcal/mol; energy change -12.0 ± 0.6 kcal/mol